Calculated barriers (electronic energies, gas phase; relative to separate molecules; ±3 kJ/mol)

reaction, barrier (kJ/mol)
C=C[SiH2]N.CNCCNN>>CN(CCNN)CC[SiH2]N,166
C=C[SiH2]N.CNCCNN>>NNCCNCCC[SiH2]N,354
CCC/C(=C/NC)CO>>C=C(/C=N/C)CCC.O,154
CCC/C(=C/NC)CO>>CCCC(/C=N/C)CO,229
CCC/C(=C/NC)CO>>C=[NH+][CH-]C(=C)CCC.O,247
CCC/C(=C/NC)CO>>CCCC(/C=[NH+]\C)C[O-],253
CCC/C(=C/NC)CO>>CCCC1(CO)CN1C,304
CCC/C(=C/NC)CO>>CCCC1(CNC)CO1,312